Lowest calculated barriers found (electronic energies, gas phase; relative to separate molecules; products apart, ions in contact; closed-shell steps only)

reactant: C=C/C=C/OC.Cc1ccc(CF)cc1
product: COC/C=C/Cc1cc(CF)ccc1C
barrier: 74.8 ± 1.1 kcal/mol
reaction energy: -17.1 ± 1.1 kcal/mol

reactant: C=CC(=C)OC.CN(C)CF
product: C=C(OC)C(CC)N(C)CF
barrier: 89.2 ± 0.8 kcal/mol
reaction energy: -21.4 ± 0.8 kcal/mol

reactant: C=CC(=C)OC.CC(=O)CCF
product: COC1=CCC(C)(CCF)OC1
barrier: 37.2 ± 0.8 kcal/mol
reaction energy: -19.5 ± 0.8 kcal/mol

reactant: C=CC(=C)OC.CC(=O)CCF
product: C=CC(COC(=C)CCF)OC
barrier: 56.0 ± 0.8 kcal/mol
reaction energy: +5.0 ± 0.8 kcal/mol

reactant: C=CC(=C)OC.CC(=O)CCF
product: C=C(CCC(F)CC(C)=O)OC
barrier: 87.1 ± 0.9 kcal/mol
reaction energy: -25.6 ± 0.8 kcal/mol

reactant: C=CC(=C)OC.CF
product: C/C=C(\CCF)OC
barrier: 59.1 ± 2.1 kcal/mol
reaction energy: -23.6 ± 0.6 kcal/mol

reactant: C=CC(=C)OC.CF
product: CO/C(C)=C/CCF
barrier: 60.0 ± 2.1 kcal/mol
reaction energy: -24.4 ± 0.6 kcal/mol

reactant: C=CC(=C)OC.CF
product: C=C(CCCF)OC
barrier: 70.5 ± 0.6 kcal/mol
reaction energy: -24.9 ± 0.6 kcal/mol

reactant: C=CC(=C)OC.CF
product: C=CC(C)(CF)OC
barrier: 78.0 ± 2.1 kcal/mol
reaction energy: -17.8 ± 0.6 kcal/mol

reactant: C=CC(=C)OC.FCC(F)F
product: CO/C(C)=C/CC(F)(F)CF
barrier: 58.4 ± 0.8 kcal/mol
reaction energy: -26.4 ± 0.8 kcal/mol

reactant: C=CC(=C)OC.FCC(F)F
product: CO/C(C)=C/CC(F)C(F)F
barrier: 58.5 ± 2.2 kcal/mol
reaction energy: -21.1 ± 0.8 kcal/mol

reactant: C=CC(=C)OC.FCC(F)F
product: C=C[C@H](C[C@H](F)C(F)F)OC
barrier: 94.8 ± 0.8 kcal/mol
reaction energy: -19.4 ± 0.8 kcal/mol

reactant: C=CC(=C)OC.FCS
product: CO/C(C)=C/CSCF
barrier: 27.6 ± 0.6 kcal/mol
reaction energy: -19.5 ± 0.6 kcal/mol

reactant: C=CC(=C)OC.FCS
product: C=CC(C)(OC)SCF
barrier: 30.2 ± 0.6 kcal/mol
reaction energy: -15.9 ± 0.6 kcal/mol

reactant: C=CC(=C)OC.FCS
product: C/C=C(\CSCF)OC
barrier: 36.5 ± 0.6 kcal/mol
reaction energy: -19.9 ± 0.6 kcal/mol

reactant: C=CC(=C)OC.FCS
product: C=C(OC)C(C)SCF
barrier: 40.4 ± 0.7 kcal/mol
reaction energy: -23.1 ± 0.6 kcal/mol

reactant: C=CC(=C)OC.FCS
product: C=C(CCSCF)OC
barrier: 53.0 ± 0.6 kcal/mol
reaction energy: -22.0 ± 0.6 kcal/mol

reactant: C=CC(=C)OC.FCS
product: C=C[C@](C)(OC)[C@@H](F)S
barrier: 54.2 ± 2.1 kcal/mol
reaction energy: -18.7 ± 0.6 kcal/mol

reactant: C=CC(=C)OC.COCF
product: CO/C(C)=C/CC(F)OC
barrier: 55.9 ± 2.1 kcal/mol
reaction energy: -26.9 ± 0.7 kcal/mol

reactant: C=CC(=C)OC.COCF
product: C/C=C(\CC(F)OC)OC
barrier: 60.4 ± 2.1 kcal/mol
reaction energy: -24.0 ± 0.7 kcal/mol

reactant: C=CC(=C)OC.FCCc1ccccc1
product: COC1=CC[C@H]2C=CC=C(CCF)[C@H]2C1
barrier: 42.5 ± 1.1 kcal/mol
reaction energy: -8.7 ± 1.1 kcal/mol

reactant: C=CC(=C)OC.FCCc1ccccc1
product: CO/C(C)=C/Cc1cccc(CCF)c1
barrier: 48.9 ± 1.1 kcal/mol
reaction energy: -22.9 ± 1.1 kcal/mol

reactant: C=CC(=C)OC.NCF
product: CO/C(C)=C/CNCF
barrier: 44.1 ± 0.6 kcal/mol
reaction energy: -14.8 ± 0.6 kcal/mol

reactant: C=CC(=C)OC.NCF
product: C=C(CCNCF)OC
barrier: 54.2 ± 0.6 kcal/mol
reaction energy: -14.6 ± 0.6 kcal/mol

reactant: C=CC(=C)OC.NCF
product: C/C=C(\CC(N)F)OC
barrier: 58.9 ± 2.1 kcal/mol
reaction energy: -24.3 ± 0.6 kcal/mol

reactant: C=CC(=C)OC.NCF
product: C=C(OC)C(C)NCF
barrier: 61.5 ± 0.6 kcal/mol
reaction energy: -15.7 ± 0.6 kcal/mol

reactant: C=CC(=C)OC.NCF
product: CO/C(C)=C\CNCF
barrier: 62.9 ± 0.6 kcal/mol
reaction energy: -12.2 ± 0.6 kcal/mol

reactant: C=CC(=C)OC.NCF
product: C/C=C(/CNCF)OC
barrier: 70.4 ± 0.6 kcal/mol
reaction energy: -11.0 ± 0.6 kcal/mol

reactant: C=CC(=C)OC.FCC(F)(F)F
product: C=C[C@](C)(OC)[C@H](F)C(F)(F)F
barrier: 59.4 ± 2.2 kcal/mol
reaction energy: -15.6 ± 0.8 kcal/mol

reactant: C=CC(=C)OC.FCC(F)(F)F
product: C=CC(=C)O.CC(F)C(F)(F)F
barrier: 102.4 ± 0.8 kcal/mol
reaction energy: -14.7 ± 0.8 kcal/mol

reactant: C=CN(C)C.FCOC(F)(F)F
product: C[C@H]([C@@H](F)OC(F)(F)F)N(C)C
barrier: 63.2 ± 0.9 kcal/mol
reaction energy: -22.5 ± 0.8 kcal/mol

reactant: C=CN(C)C.FCOC(F)(F)F
product: C[N+](C)=CCCF.[O-]C(F)(F)F
barrier: 69.8 ± 0.8 kcal/mol
reaction energy: -4.1 ± 0.9 kcal/mol

reactant: C=CN(C)C.FCOC(F)(F)F
product: C=C[N+](=C)C.CF.[O-]C(F)(F)F
barrier: 80.4 ± 0.9 kcal/mol
reaction energy: +24.0 ± 0.9 kcal/mol

reactant: C=CN(C)C.FCOC(F)(F)F
product: CN(C)C(CC(F)(F)F)OCF
barrier: 83.9 ± 0.8 kcal/mol
reaction energy: -20.4 ± 0.8 kcal/mol

reactant: C=CN(C)C.FCOC(F)(F)F
product: C=C(N(C)C)C(F)(F)OCF.F
barrier: 100.5 ± 0.9 kcal/mol
reaction energy: -1.0 ± 0.8 kcal/mol

reactant: C=CN(C)C.NCF
product: C=N.CC=[N+](C)C.[F-]
barrier: 38.4 ± 0.6 kcal/mol
reaction energy: +28.7 ± 0.6 kcal/mol

reactant: C=CN(C)C.NCF
product: C=N.CC(F)N(C)C
barrier: 39.5 ± 0.6 kcal/mol
reaction energy: +1.3 ± 0.6 kcal/mol

reactant: C=CN(C)C.NCF
product: CC(NCF)N(C)C
barrier: 48.3 ± 0.6 kcal/mol
reaction energy: -16.6 ± 0.6 kcal/mol